Calculated reaction energies (gas phase, no zero-point energy; reactants and products apart; closed-shell steps only; from a machine-learned potential)

{
 "reactant": "CO/C=C\\BO",
 "reactions_kcal_mol": [
  {
   "product": "B=O.C=COC",
   "reaction_energy": 17.4,
   "error": 0.4
  },
  {
   "product": "C=[O+][CH-]CBO",
   "reaction_energy": 53.1,
   "error": 0.4,
   "type": "[1,4] hydrogen shift"
  },
  {
   "product": "CC(BO)C=O",
   "reaction_energy": -15.4,
   "error": 0.4,
   "type": "[1,3] shift of a group"
  },
  {
   "product": "OBC1COC1",
   "reaction_energy": 12.2,
   "error": 0.4
  }
 ]
}
{
 "reactant": "N=CC1=CCBC1",
 "reactions_kcal_mol": [
  {
   "product": "B/C=C(\\C=C)C=N",
   "reaction_energy": 25.6,
   "error": 0.5
  },
  {
   "product": "[NH2+]=CC1=CC[BH-]=C1",
   "reaction_energy": 25.6,
   "error": 2.1,
   "type": "[1,4] hydrogen shift"
  },
  {
   "product": "B1CCC2(C=N2)C1",
   "reaction_energy": 27.7,
   "error": 0.5
  }
 ]
}
{
 "reactant": "Cl[C@]12C[C@H]1C=N2.O=C=COCO",
 "reactions_kcal_mol": [
  {
   "product": "OCOC#CO[C@H]1N[C@@]2(Cl)C[C@@H]12",
   "reaction_energy": 7.1,
   "error": 0.8,
   "type": "addition"
  }
 ]
}